Loss of isocyanic acid: 4 computed examples (gas phase, no zero-point energy; products apart; closed-shell steps only; ±2 kJ/mol)

(barrier, reaction energy; kJ/mol)
- C=NC(O)COC#N → C=NC(=C)O.N=C=O: 174, -58
- NC(=O)OC1(F)CO1 → N=C=O.OC1(F)CO1: 217, 73
- NC(=O)SC(N)F → N=C=O.NC(F)S: 226, 69
- C=C(N)C(N)=O → C=CN.N=C=O: 342, 85